Loss of isocyanic acid, calculated (gas phase, no zero-point energy; products apart; closed-shell steps only; ±0.6 kcal/mol)

(barrier, reaction energy; kcal/mol)
N#COC(F)(Cl)CCC=N>>N=C=O.N=CC/C=C(\F)Cl  43.0  -0.8
C#CCOC=N>>C=C=C.N=C=O  54.5  -12.3
CCCC(C)(N)C(N)=O>>CCCC(C)N.N=C=O  88.9  18.4
NC(=O)CS(=O)(=O)O>>C=S(=O)(O)O.N=C=O  64.8  66.5